Retro-[2+2] cycloaddition, calculated reaction energy and barrier (electronic energies, gas phase; products apart; closed-shell steps only)

reaction energy, barrier in kJ/mol
CO[C@@]1(C#N)OC[C@H]1N | C=O.CO/C(C#N)=C\N | +45 ± 3 | 255 ± 9
CNC1(N)CCO1 | C=C.CNC(N)=O | -62 ± 2 | 202 ± 2
S[C@@H]1CO[C@H]1CBr | C=O.S/C=C/CBr | +48 ± 2 | 289 ± 2
C1CN2COC2S1 | C1=NCCS1.C=O | -1 ± 2 | 144 ± 2
S[C@@H]1CO[C@H]1CBr | C=CS.O=CCBr | +34 ± 2 | 275 ± 2
N=C1CC(Cl)C1 | C=C=N.C=CCl | +126 ± 2 | 266 ± 2
CO[C@@]1(C#N)OC[C@H]1N | C=CN.COC(=O)C#N | -22 ± 3 | 237 ± 9
COB(O)C(Br)C1=NCN1 | C=N.COB(O)C(Br)C#N | +22 ± 3 | 273 ± 3
CC1(F)CNC1=O | C=N.CC(F)=C=O | +222 ± 2 | 295 ± 2
CC[C@@H]1CC([C@H](F)OC)=N1 | C=CCC.COC(F)C#N | +38 ± 3 | 241 ± 9